Hydrogen shift, carried by another molecule: 4 computed examples (gas phase, electronic energies; relative to separate molecules; closed-shell steps only; ±3 kJ/mol)

barrier in kJ/mol
C=C=NC(C)Br.N=C=C(O)Br → C=C=NC(C)Br.N#CC(O)Br: 117
C1NCOCO1.CC1OC=C1O → C1NCOCO1.CC1OCC1=O: 203
CC1(CO)CO1.OC1=C2CN2N1 → CC1(CO)CO1.O=C1NN2CC12: 56
C=C1CC1CC.NNC(N)=S → C=C1CC1CC.N/N=C(/N)S: 226